Isomers, calculated energies in kcal/mol (gas phase, electronic energies; best shapes found; ±0.5 kcal/mol)

| isomer | energy |
|---|---|
| CC/C=C(\C)C#N | 0 |
| C=CCC(C)C#N | 3 |
| CC(C#N)C1CC1 | 9 |
| [C-]#[N+][C@H]1CC[C@@H]1C | 26 |
| C[C@H]1C(=N)[C@@H]2C[C@H]12 | 30 |
| C[C@H]1C(=N)[C@H]2C[C@@H]12 | 31 |
| CC(=C=N)C1CC1 | 35 |
| N=C1CC1C1CC1 | 48 |
| CC1C(=N)C12CC2 | 53 |